Calculated reactions, lowest barriers found (gas phase, electronic energies; reactants and products apart; closed-shell steps only)

Reactions of O=C1CONC1(O)O

| product | barrier (eV) | reaction energy (eV) | kind |
|---|---|---|---|
| O.O=C1CONC1=O | 1.90 ± 0.02 | 0.31 ± 0.02 | loss of water |
| O.O=C1CON=C1O | 2.37 ± 0.02 | 0.13 ± 0.02 | loss of water |
| OC1=CONC1(O)O | 3.52 ± 0.02 | 0.38 ± 0.02 | [1,3] hydrogen shift |

* * *

Reactions of CC1=C(CON)CN1

| product | barrier (eV) | reaction energy (eV) | kind |
|---|---|---|---|
| C=C(CON)C(C)=N | 1.30 ± 0.02 | -0.83 ± 0.02 | ring opening |
| CC1=C(C=O)CN1.N | 3.13 ± 0.02 | -1.65 ± 0.02 | loss of ammonia |
| C=N.CC#CCON | 3.36 ± 0.09 | 1.16 ± 0.02 | retro-[2+2] cycloaddition |

* * *

Reactions of C=C1OP1.CONC(C)O

| product | barrier (eV) | reaction energy (eV) | kind |
|---|---|---|---|
| C=C(O)POC(C)NOC | 1.15 ± 0.03 | -1.68 ± 0.03 |  |

* * *

Reactions of C=C(C)[C@@H]1SC[C@H]1N

| product | barrier (eV) | reaction energy (eV) | kind |
|---|---|---|---|
| CC(C)=CSCC=N | 2.23 ± 0.02 | -0.01 ± 0.02 |  |
| CC(C)=CC(N)C=S | 2.28 ± 0.09 | 0.15 ± 0.02 |  |
| C=C(C)C1C=CS1.N | 3.19 ± 0.03 | 0.84 ± 0.02 | loss of ammonia |
| C=C(C)CSCC=N | 3.86 ± 0.03 | 0.07 ± 0.02 |  |

* * *

Reactions of PCC/C=C\S

| product | barrier (eV) | reaction energy (eV) | kind |
|---|---|---|---|
| PC/C=C\C=S.[H][H] | 2.48 ± 0.02 | 1.32 ± 0.02 | loss of hydrogen |
| PCCCC=S | 2.75 ± 0.02 | 0.02 ± 0.02 | [1,3] hydrogen shift |
| C=CC=S.CP | 2.76 ± 0.02 | 0.81 ± 0.02 |  |

* * *

Reactions of C=C(CF)NO.C=C1ONC1O

| product | barrier (eV) | reaction energy (eV) | kind |
|---|---|---|---|
| C[C@@]1(C/C(CF)=N\O)ON[C@@H]1O | 1.25 ± 0.04 | -1.69 ± 0.04 | addition |
| C=C(CF)NO[C@@]1(C)ON[C@@H]1O | 1.69 ± 0.04 | -1.12 ± 0.04 | addition |

* * *

Reactions of BrC#C[C@@]12N[C@@H]1O2

| product | barrier (eV) | reaction energy (eV) | kind |
|---|---|---|---|
| N=CC(=O)C#CBr | 0.35 ± 0.02 | -3.15 ± 0.02 |  |
| N=C(C#CBr)C=O | 0.38 ± 0.02 | -3.20 ± 0.02 |  |

* * *

Reactions of C[SiH2]OO/N=N/O

| product | barrier (eV) | reaction energy (eV) | kind |
|---|---|---|---|
| C[SiH2]ON(O)N=O | 1.04 ± 0.09 | -0.67 ± 0.02 | [1,3] shift of a group |
| C[SiH](O)O/N=N/O | 1.43 ± 0.02 | -4.54 ± 0.02 |  |
| C[SiH]=O.O=NNO | 1.52 ± 0.02 | -1.25 ± 0.02 |  |
| C[SiH2]OONN=O | 1.81 ± 0.02 | 0.37 ± 0.02 | [1,3] hydrogen shift |